Computed reactions, easiest found (electronic energies, gas phase; products apart)

reactant: C=CSNC#CC
product: CC(=C=N)CC=S
reaction energy: -25.0 ± 0.5 kcal/mol
barrier: 17.3 ± 0.5 kcal/mol

reactant: CCCN(CSP)ONCl
product: CCCNCSP.O=NCl
reaction energy: -31.2 ± 0.7 kcal/mol
barrier: 26.7 ± 2.1 kcal/mol

reactant: N[C@H]1NC(F)(F)[C@H]1S
product: N=CC(S)C(N)(F)F
reaction energy: -9.7 ± 0.6 kcal/mol
barrier: 32.5 ± 0.6 kcal/mol

reactant: N[C@H]1NC(F)(F)[C@H]1S
product: F.N=CC(S)C(=N)F
reaction energy: 8.2 ± 0.6 kcal/mol
barrier: 36.7 ± 0.6 kcal/mol

reactant: N[C@H]1NC(F)(F)[C@H]1S
product: FC1(F)N=CC1S.N
reaction energy: 22.5 ± 0.6 kcal/mol
barrier: 51.3 ± 0.6 kcal/mol

reactant: N[C@H]1NC(F)(F)[C@H]1S
product: F.NC1NC(F)=C1S
reaction energy: 29.9 ± 0.6 kcal/mol
barrier: 55.7 ± 0.6 kcal/mol

reactant: N[C@H]1NC(F)(F)[C@H]1S
product: FC(F)=CS.N=CN
reaction energy: 21.5 ± 0.6 kcal/mol
barrier: 58.1 ± 0.6 kcal/mol

reactant: N[C@H]1NC(F)(F)[C@H]1S
product: NC(C=S)NC(F)F
reaction energy: 3.3 ± 0.6 kcal/mol
barrier: 76.4 ± 0.6 kcal/mol